COCCCO with 7 partners: lowest calculated barriers found (gas phase, no zero-point energy; reactants and products apart; closed-shell steps only)

| partner | products | barrier (kcal/mol) | reaction energy (kcal/mol) |
|---|---|---|---|
| formic acid | COCCCOC(O)O | 41.4 ± 0.4 | -2.4 ± 0.4 |
| nitrone | COCC(CO)CN(C)O | 44.8 ± 0.8 | -23.4 ± 0.7 |
| 2-methoxybutadiene | C=CC(C)(OC)OCCCOC | 46.7 ± 0.5 | -17.2 ± 0.5 |
| hydrogen chloride | COCCCCl.O | 49.4 ± 0.6 | -7.6 ± 0.5 |
| isoprene | C=C(C)CCOCCCOC | 54.5 ± 0.5 | -11.1 ± 0.5 |
| N,N-dimethylvinylamine | COCCCOCCN(C)C | 69.1 ± 0.8 | -8.7 ± 0.8 |
| phosphine | CO.OCCCP | 74.9 ± 2.1 | -7.8 ± 0.5 |